[2+2] cycloaddition: 6 computed examples (electronic energies, gas phase; relative to separate molecules; closed-shell steps only)

(reaction energy, barrier; eV)
- O=C=O.O=CO → O=C1OC(O)O1: 1.10 ± 0.01, 1.99 ± 0.01
- C=P.O=C=O → O=C1CPO1: -0.23 ± 0.02, 1.62 ± 0.02
- O=C=O.O=COO → O=C1OC(OO)O1: 1.16 ± 0.01, 2.19 ± 0.01
- FC1=C[C@H]2O[C@@H]12.N=C=C=CC=O → N=C1/C(=C\C=O)[C@@]2(F)[C@@H]3O[C@@H]3[C@@H]12: -2.80 ± 0.04, 0.60 ± 0.04
- C=CC(=C)C.O=C=O → C=C(C)C1COC1=O: 0.73 ± 0.01, 2.51 ± 0.01
- C=CN(C)C.O=C=O → CN(C)C1CC(=O)O1: 0.45 ± 0.02, 1.01 ± 0.02